Computed reactions, easiest found (gas phase, electronic energies; reactants and products apart; closed-shell steps only; from a machine-learned potential)

reaction, barrier, reaction energy (kcal/mol)
C/C=C/C=C(/C)S>>CC/C=C\C(C)=S,27.2 ± 0.5,2.5 ± 0.5
C/C=C/C=C(/C)S>>CC(=S)[C@H]1C[C@@H]1C,49.1 ± 2.1,4.7 ± 0.5
C/C=C/C=C(/C)S>>CC/C=C/C(C)=S,49.6 ± 0.5,-1.5 ± 0.5
CC1=C(C#CS)C1O>>C/C(C#C[C]S)=C/O,27.5 ± 0.6,3.0 ± 0.6
CC1=C(C#CS)C1O>>CC(=C=C=CS)C=O,34.0 ± 0.6,-31.6 ± 0.6
CC1=C(C#CS)C1O>>C/C=C(\C#CS)C=O,38.4 ± 0.6,-37.2 ± 0.6
CC1=C(C#CS)C1O>>C/C(C#CC=S)=C\O,43.1 ± 0.6,-31.5 ± 0.6
CC1=C(C#CS)C1O>>CC1=CC1=C=C(O)S,68.4 ± 0.6,7.9 ± 0.6
C#C/C=C(\N)F.NC(=O)NO>>N[C@]1(F)C=C=C[C@@](N)(NO)O1,45.9 ± 0.8,24.8 ± 0.8
C#C/C=C(\N)F.NC(=O)NO>>NC(=O)N(O)C=C=CC(N)F,53.6 ± 0.8,-15.3 ± 0.8
CC(=O)COP.O=C1SSC1=O>>C=C(COP)OC1(O)SSC1=O,39.9 ± 0.8,15.2 ± 0.8
CC(=O)COP.O=C1SSC1=O>>CC(=O)COPSSC(=O)C=O,43.5 ± 0.9,-22.3 ± 0.9
CC(=O)COP.O=C1SSC1=O>>CC(=O)COPC(=O)C(=O)SS,46.1 ± 0.8,-11.7 ± 0.8
CC(=O)COP.O=C1SSC1=O>>CC(=O)COPOC1SSC1=O,50.7 ± 0.9,-24.1 ± 0.8
CC1(C)OC=C[Si@H]2NO[C@]21F>>CC(C)(O/C=C\[SiH]=N)C(=O)F,32.8 ± 2.3,-28.6 ± 0.8
CC1(C)OC=C[Si@H]2NO[C@]21F>>CC(C)=C(F)ON/[SiH]=C\C=O,44.7 ± 0.8,17.3 ± 0.8
C=C(CCOC)NC>>C/N=C(/C)CCOC,63.1 ± 0.6,-0.9 ± 0.6
C=C(CCOC)NC>>C=CC(=C)NC.CO,70.0 ± 0.6,15.1 ± 0.6
C=C(CCOC)NC>>C=C(CC)NC.C=O,80.9 ± 0.6,10.0 ± 0.6
C=C(CCOC)NC>>C=C(NC)C(C)OC,138.7 ± 0.7,-2.4 ± 0.6
NC1C=N/C1=C\Cl>>N/C=C/N=C=CCl,28.0 ± 0.5,-2.1 ± 0.5
NC1C=N/C1=C\Cl>>N/C=C\N=C=CCl,46.1 ± 0.5,-4.4 ± 0.5
NC1C=N/C1=C\Cl>>NC12CN1/C2=C\Cl,62.4 ± 0.5,22.2 ± 0.5
NC1C=N/C1=C\Cl>>Cl/C=C1\N[C@H]2N[C@@H]12,71.9 ± 0.5,15.7 ± 0.5
NC1C=N/C1=C\Cl>>NC1=CN=C1CCl,82.8 ± 0.5,22.3 ± 0.5
CCC(=C=C(N)O)CO>>CCC(=C=C=O)CO.N,40.5 ± 0.6,9.1 ± 0.6
CCC(=C=C(N)O)CO>>CCC(=C=C=N)CO.O,64.6 ± 0.6,17.9 ± 0.6
CCC(=C=C(N)O)CO>>CC.NC(=O)C#CCO,66.9 ± 0.6,2.0 ± 0.6
CCC(=C=C(N)O)CO>>CC.N=C(O)C#CCO,78.1 ± 0.7,13.2 ± 0.6
CCC(=C=C(N)O)CO>>C=O.CCC=C=C(N)O,89.9 ± 0.6,21.5 ± 0.6
C/C=C(\F)C(C)(N)C(=N)CC>>CC/C(F)=C(\C)N.CC=C=N,65.8 ± 0.8,30.4 ± 0.8
C/C=C(\F)C(C)(N)C(=N)CC>>CCC(=N)[C@]1(C)N[C@@]1(F)CC,83.9 ± 2.1,7.1 ± 0.8
C/C=C(\F)C(C)(N)C(=N)CC>>C/C=C(\F)C(C)=N.CCC=N,102.0 ± 0.8,17.6 ± 0.8
C/C=C(\F)C(C)(N)C(=N)CC>>C/C=C(\F)C(C)(N)C#N.CC,103.1 ± 0.8,9.4 ± 0.8
CC[C@](C)(N)C1=C[C@]1(C)O>>CCC(C)(N)/C=C/C(C)=O,34.0 ± 0.7,-41.1 ± 0.7
CC[C@](C)(N)C1=C[C@]1(C)O>>C=C(C(C)=O)C(C)(N)CC,36.1 ± 0.7,-38.1 ± 0.7
CC[C@](C)(N)C1=C[C@]1(C)O>>C=C(CC)C1=CC1(C)O.N,72.0 ± 0.7,14.1 ± 0.7
CC[C@](C)(N)C1=C[C@]1(C)O>>CCC(C)(N)/C=C\C(C)=O,76.8 ± 0.8,-36.5 ± 0.7
CC[C@](C)(N)C1=C[C@]1(C)O>>C.CCC(C)(N)C1=CC1=O,87.5 ± 0.7,6.5 ± 0.7
CC[C@](C)(N)C1=C[C@]1(C)O>>CC.CC(=N)C1=CC1(C)O,104.6 ± 0.7,17.2 ± 0.7
CC#CC(C)(N)Cl>>CC#CC(C)=N.Cl,21.1 ± 0.5,11.7 ± 0.5
CC#CC(C)(N)Cl>>C#CC.CC(=N)Cl,83.2 ± 0.5,16.9 ± 0.5
C/C(=C\[C@H](C)O)S[C@H](C)Cl>>C=CCl.CC(=S)CC(C)O,50.3 ± 0.7,19.7 ± 0.7
C/C(=C\[C@H](C)O)S[C@H](C)Cl>>C=C(/C=C/C)SC(C)Cl.O,61.6 ± 0.8,9.7 ± 0.7